Calculated reaction path (gas phase, no zero-point energy; ±0.7 kcal/mol)

C[Si](C)(C)c1ncccc1CF → CF.C[Si]1(C)CC2=CC=CN=C21 (loss of fluoromethane)

Reactant (Å):
C 1.61 -0.80 2.24
C 2.86 -0.78 1.64
C 2.93 -0.42 0.31
N 1.87 -0.11 -0.43
C 0.64 -0.14 0.13
C 0.49 -0.48 1.49
Si -0.71 0.39 -1.10
C -0.87 2.25 -0.97
C -0.12 -0.11 -2.79
C -2.36 -0.43 -0.77
C -0.86 -0.49 2.14
F -1.44 0.77 2.07
H 1.51 -1.05 3.29
H 3.76 -1.02 2.20
H 3.89 -0.38 -0.20
H -1.20 2.54 0.02
H -1.60 2.62 -1.70
H 0.09 2.73 -1.18
H -0.84 0.18 -3.55
H 0.02 -1.19 -2.85
H 0.84 0.36 -3.02
H -2.83 -0.07 0.14
H -2.27 -1.51 -0.73
H -3.03 -0.20 -1.61
H -0.77 -0.75 3.20
H -1.55 -1.18 1.66

Transition state (Å), 120.4 kcal/mol above it:
C 1.43 -1.02 2.13
C 2.75 -0.96 1.70
C 3.01 -0.45 0.42
N 2.08 -0.02 -0.43
C 0.78 -0.09 -0.01
C 0.49 -0.58 1.23
Si -0.52 0.55 -1.24
C -0.56 2.41 -1.14
C -0.02 -0.04 -2.93
C -2.11 -0.16 -0.65
C -1.73 -0.61 1.95
F -3.13 -0.56 1.97
H 1.17 -1.40 3.11
H 3.56 -1.29 2.33
H 4.03 -0.39 0.07
H -0.86 2.73 -0.14
H -1.26 2.83 -1.85
H 0.43 2.83 -1.34
H -0.69 0.34 -3.70
H -0.02 -1.13 -2.99
H 1.00 0.29 -3.15
H -1.58 -0.42 0.74
H -2.39 -1.18 -0.90
H -2.97 0.46 -0.42
H -1.38 0.20 2.58
H -1.45 -1.59 2.32

Product (Å), at +27.1 kcal/mol:
C 1.07 -0.98 1.35
C 2.46 -0.97 1.43
C 3.22 -0.34 0.43
N 2.70 0.27 -0.64
C 1.37 0.26 -0.70
C 0.52 -0.34 0.24
Si -0.10 0.79 -1.74
C -0.44 2.62 -1.84
C -0.29 -0.02 -3.40
C -0.90 -0.12 -0.26
C -2.29 -1.03 3.36
F -3.67 -0.91 3.48
H 0.47 -1.47 2.10
H 2.97 -1.44 2.26
H 4.30 -0.34 0.51
H -0.34 3.09 -0.86
H -1.45 2.81 -2.21
H 0.26 3.11 -2.52
H -1.30 0.14 -3.80
H -0.12 -1.09 -3.34
H 0.42 0.40 -4.12
H -2.03 -1.01 2.31
H -1.44 -1.04 -0.48
H -1.51 0.49 0.41
H -1.83 -0.19 3.88
H -1.98 -1.96 3.82

Bond lengths, start to saddle to product (Å; atoms in order): C6-C11 1.50, 2.33, 4.26; C10-H22 1.09, 1.50, 2.95; C6-C10 3.63, 3.23, 1.52; C11-H22 2.85, 1.24, 1.09


N#CCC1=CCC1.[Br-] → BrCC1=CCC1.[C-]#N (substitution at carbon)

Reactant (Å):
C 0.06 -1.29 -0.19
C 0.05 0.05 -0.10
C 0.90 0.09 1.15
C 0.91 -1.47 1.05
C -0.56 1.12 -0.95
C -1.21 2.14 -0.13
N -1.71 2.95 0.54
H -0.39 -1.96 -0.92
H 1.88 0.56 1.04
H 0.42 0.49 2.04
H 0.43 -1.98 1.88
H 1.90 -1.91 0.88
H -1.26 0.66 -1.66
H 0.21 1.62 -1.54
Br -1.70 -1.16 -3.43

Transition state (Å), 52.1 kcal/mol above it:
C -0.27 -1.47 -0.12
C -0.04 -0.16 -0.29
C 0.62 0.01 1.06
C 0.34 -1.51 1.27
C -0.29 0.79 -1.38
C -1.19 2.34 0.09
N -1.49 3.22 0.80
H -0.68 -2.24 -0.76
H 1.67 0.29 1.02
H 0.09 0.68 1.73
H -0.34 -1.74 2.09
H 1.24 -2.13 1.36
H -1.26 0.85 -1.85
H 0.38 1.60 -1.54
Br 0.53 -0.39 -3.23

Product (Å), at +42.3 kcal/mol:
C 0.13 -1.59 -0.18
C 0.22 -0.27 -0.43
C 0.45 0.10 1.02
C 0.35 -1.43 1.31
C 0.07 0.62 -1.59
C -1.94 2.68 -0.04
N -1.76 2.72 1.12
H -0.05 -2.44 -0.82
H 1.42 0.54 1.23
H -0.33 0.73 1.45
H -0.50 -1.72 1.93
H 1.26 -1.89 1.71
H -0.80 1.27 -1.48
H 0.96 1.22 -1.75
Br -0.16 -0.40 -3.25

Changing bonds at start, saddle and product (Å; atoms numbered as listed): C5-C6 1.46, 2.32, 3.27; C5-Br15 3.55, 2.34, 1.96